Computed reactions, easiest found (gas phase, electronic energies; relative to the pair in contact; products in contact; from a machine-learned potential)

reactant: CC(=O)[O-].SCC1CO1
product: CC(=O)O.[S-]CC1CO1
barrier: 1.1 ± 0.6 kcal/mol
reaction energy: -4.4 ± 0.6 kcal/mol

reactant: CC(=O)[O-].SCC1CO1
product: CC(=O)OCC(O)C[S-]
barrier: 20.3 ± 0.6 kcal/mol
reaction energy: -17.5 ± 0.6 kcal/mol

reactant: CC(=O)[O-].SCC1CO1
product: CC(=O)OC(CO)C[S-]
barrier: 25.3 ± 0.6 kcal/mol
reaction energy: -15.6 ± 0.6 kcal/mol

reactant: CC(=O)[O-].SCC1CO1
product: CC(=O)OCC1CO1.[SH-]
barrier: 41.2 ± 0.6 kcal/mol
reaction energy: 16.2 ± 0.6 kcal/mol

reactant: CC(=O)[O-].SCC1CO1
product: C=C([O-])CS.CC(=O)O
barrier: 60.0 ± 2.1 kcal/mol
reaction energy: -11.5 ± 0.6 kcal/mol

reactant: CC#[O+].FCS
product: C=[SH+].CC(=O)F
barrier: 10.1 ± 0.4 kcal/mol
reaction energy: -3.0 ± 0.4 kcal/mol

reactant: CC#[O+].SCC1CCC1
product: CC(=O)CCCC1C[SH+]1
barrier: 17.1 ± 0.7 kcal/mol
reaction energy: -43.5 ± 0.6 kcal/mol